Calculated reaction energies (gas phase, no zero-point energy; ±0.02 eV)

# C/C=C1\S[C@H]2C[C@@]12C

| product | reaction energy (eV) | kind |
|---|---|---|
| C=CC1(C)S/C1=C\C | -0.15 |  |
| C/C=C(\S)C1(C)C=C1 | 1.16 |  |